Computed activation energies (electronic energies, gas phase; closed-shell steps only; machine-learned potential)

COC/C(=N\O)NC(=O)O

| product | barrier (kJ/mol) | kind |
|---|---|---|
| COC/C(N)=N\O.O=C=O | 202 ± 3 | loss of carbon dioxide |
| COC/C(N=C(O)O)=N\O | 230 ± 3 | [1,3] hydrogen shift |
| COC/C(N=C=O)=N\O.O | 257 ± 3 | loss of water |
| C=C(NO)NC(=O)O.C=O | 280 ± 3 | loss of formaldehyde |


C=CCCNC(=O)C(N)C(N)=O

| product | barrier (kJ/mol) | kind |
|---|---|---|
| C=CCCN1C(=O)[C@@H](N)[C@]1(N)O | 206 ± 4 |  |
| C=CCCNC(=O)/C(N)=C(/N)O | 272 ± 4 | [1,3] hydrogen shift |
| C=CC=C.NC(=O)C(N)C(N)=O | 339 ± 4 | loss of butadiene |
| NC(=O)C(N)C(=O)N1CCCC1 | 363 ± 4 |  |
| C=CCCNC(=O)CN.N=C=O | 383 ± 4 | loss of isocyanic acid |


CC[C@@H](C)O[C@H](N)[SiH2]C

| product | barrier (kJ/mol) | kind |
|---|---|---|
| CCC(C)O.C[SiH2]C=N | 226 ± 3 |  |
| C/[SiH]=C/N.CCC(C)O | 266 ± 3 |  |
| C=CCC.C[SiH2]C(N)O | 288 ± 3 |  |
| CCCC.C[SiH2]C(N)=O | 329 ± 9 |  |


NC(C(=O)NCO)C1CC1

| product | barrier (kJ/mol) | kind |
|---|---|---|
| C=O.N=C(O)C(N)C1CC1 | 132 ± 3 | loss of formaldehyde |
| C=NC(=O)C(N)C1CC1.O | 258 ± 3 | loss of water |
| N[C@@H](C1CC1)[C@@]1(O)NCO1 | 271 ± 3 |  |
| C=O.NC(=O)C(N)C1CC1 | 287 ± 3 | loss of formaldehyde |
| NCC1CC1.O=C=NCO | 402 ± 3 |  |


C=C(OC)C(=O)N(C)O

| product | barrier (kJ/mol) | kind |
|---|---|---|
| COC1(C)ON(C)C1=O | 183 ± 3 |  |
| C=[N+]([O-])/C(O)=C(\C)OC | 228 ± 3 |  |
| C=NC(=O)C(=C)OC.O | 289 ± 3 | loss of water |
| COC1=C(N(C)O)OC1 | 293 ± 3 | ring closure (ring of 4) |
| COC1(CO)C(=O)N1C | 317 ± 9 |  |


C=CCC(N)C(=O)NCCCO

| product | barrier (kJ/mol) | kind |
|---|---|---|
| C=CCCN.O=C=NCCCO | 447 ± 4 |  |


C=CC(O)C(=C)CS

| product | barrier (kJ/mol) | kind |
|---|---|---|
| C=C1CS[C@@H](C)[C@@H]1O | 218 ± 2 |  |
| C=C[C@@H](O)[C@@]1(C)CS1 | 223 ± 2 |  |
| C=C1CSCCC1O | 235 ± 9 |  |
| O[C@@H]1[C@@H]2CC[C@]12CS | 243 ± 2 |  |
| C[C@@H]1C/C(=C/S)[C@@H]1O | 249 ± 9 |  |
| C=C(CS)[C@@H]1O[C@H]1C | 291 ± 2 |  |
| OC1(CS)C=CCC1 | 335 ± 9 |  |


CCN1CC1C(C)C

| product | barrier (kJ/mol) | kind |
|---|---|---|
| C=[N+]([CH-]C(C)C)CC | 212 ± 3 | ring opening |


CCB(N)C(C)SC

| product | barrier (kJ/mol) | kind |
|---|---|---|
| C=CB(N)CC.CS | 290 ± 9 | loss of methanethiol |
| CCB=N.CCSC | 350 ± 2 |  |
| C/C=B/N.CCSC | 364 ± 2 |  |


N=CC(F)(CO)CO

| product | barrier (kJ/mol) | kind |
|---|---|---|
| C=O.N/C=C(/F)CO | 213 ± 2 | loss of formaldehyde |
| N[C@@H]1OC[C@]1(F)CO | 288 ± 2 |  |
| N=CC(F)(C=O)CO.[H][H] | 403 ± 2 | loss of hydrogen |


NO[C@@H]1O[C@@H]1C1(Br)CC1

| product | barrier (kJ/mol) | kind |
|---|---|---|
| NOC(=O)CC1(Br)CC1 | 245 ± 3 |  |


COCCC(C)(C)N

| product | barrier (kJ/mol) | kind |
|---|---|---|
| COCC=C(C)C.N | 293 ± 2 | loss of ammonia |
| C=C(C)CCOC.N | 321 ± 2 | loss of ammonia |
| C.COCCC(C)=N | 359 ± 9 | loss of methane |
| C=O.CCC(C)(C)N | 370 ± 2 | loss of formaldehyde |
| C.CC(C)(N)CC=O | 382 ± 9 | loss of methane |